Calculated reactions, lowest barriers found (gas phase, no zero-point energy; reactants and products apart; ±3 kJ/mol)

# CC[Si](C)(N)Br.OC[SiH]1CC1
* CC[Si](C)(Br)N[Si]1(CO)CC1.[H][H], barrier 170 kJ/mol   reaction energy -48 kJ/mol
* C[C@@H]([Si]1(CO)CC1)[Si@@](C)(N)Br.[H][H], barrier 294 kJ/mol   reaction energy -3 kJ/mol